[4+2] cycloaddition, calculated (gas phase, no zero-point energy; relative to separate molecules; ±0.8 kcal/mol)

(reaction energy, barrier; kcal/mol)
C=CO.CC#Cc1ccc[nH]1>>CC1=C=C2NC=C[C@@H]2[C@H](O)C1  4.0  32.4
FC(F)c1ccc[nH]1.c1cc[nH]c1>>FC(F)[C@@]12NC=C[C@@H]1[C@H]1C=C[C@@H]2N1  15.6  37.7
CC/C=C/C=N.NCC1=CCS1>>CC[C@@H]1C=CN[C@H]2CS[C@]21CN  -38.5  28.5
NCc1ccc[nH]1.O=CO>>NC[C@@]12C=C[C@@H](N1)[C@H](O)O2  25.4  37.8
C#N.OCCc1ccc[nH]1>>OCC[C@@]12C=C[C@@H](N=C1)N2  23.7  37.9
C=CC=C.NC(=O)c1ccc[nH]1>>C=C[C@@H]1C[C@H]2C=C[C@]1(C(N)=O)N2  1.2  29.1
C#N.Fc1ccc[nH]1>>F[C@@]12C=C[C@@H](C=N1)N2  13.9  32.7
N#CCc1ccc[nH]1.c1ccoc1>>N#CCC1=C[C@@H]2[C@H](N1)[C@@H]1C=C[C@H]2O1  8.5  35.1
FCc1ccc[nH]1.c1ccoc1>>FCC1=C[C@@H]2[C@H](N1)[C@H]1C=C[C@@H]2O1  8.8  36.6
C=CC=C.[SiH3]c1ccc[nH]1>>[SiH3][C@@]12CC=CC[C@@H]1C=CN2  -10.9  33.2
C=CC(=C)C.Nc1ccc[nH]1>>CC1=CC[C@@H]2C=C(N)N[C@@H]2C1  -22.4  32.1
C1=CCC=C1.C=CCc1ccc[nH]1>>C=CC[C@@]12NC=C[C@@H]1[C@H]1C=C[C@@H]2C1  -5.4  29.8
C=P.CC(=O)c1ccc[nH]1>>CC(=O)[C@@]12C=C[C@@H](CP1)N2  -4.8  14.0
CCc1ccc[nH]1.c1ccoc1>>CC[C@@]12C=C[C@@H](N1)[C@H]1C=CO[C@H]12  7.9  34.5
C1=CCC=C1.O=C(O)c1ccc[nH]1>>O=C(O)[C@@]12NC=C[C@@H]1[C@H]1C=C[C@@H]2C1  -0.6  30.1
FCc1ccc[nH]1.c1cc[nH]c1>>FC[C@@]12NC=C[C@@H]1[C@@H]1C=C[C@H]2N1  16.9  44.0
Brc1ccc[nH]1.c1ccoc1>>BrC1=C[C@@H]2[C@H](N1)[C@H]1C=C[C@@H]2O1  7.7  35.4
C#N.Nc1ccc(-c2ccc[nH]2)cc1>>NC1=C[C@@H]2C=N[C@H]1C=C2c1ccc[nH]1  21.1  43.9
C=P.Clc1ccc(-c2ccc[nH]2)cc1>>ClC1=C[C@@H]2CP[C@@H]3C=CNC3=C2C=C1  -0.1  20.7
C=C=C(F)CS.C=NC#CC#N>>C=C1CN=C=C(C#N)C1(F)CS  -41.6  18.9
C=CC(=C)C.FCc1ccc[nH]1>>CC1=CC[C@@]2(CF)NC=C[C@H]2C1  -18.6  32.8
C1=CCC=C1.Nc1ccc[nH]1>>NC1=C[C@@H]2[C@H](N1)[C@@H]1C=C[C@H]2C1  -10.5  24.6
FCc1ccc[nH]1.c1cc[nH]c1>>FC[C@@]12C=C[C@@H](N1)[C@H]1NC=C[C@H]12  16.0  39.5
OB(O)c1ccc[nH]1.c1ccoc1>>OB(O)[C@@]12NC=C[C@@H]1[C@@H]1C=C[C@H]2O1  19.3  43.0
Brc1ccc[nH]1.C1=CCC=C1>>Br[C@@]12C=C[C@@H](N1)[C@@H]1C=CC[C@@H]12  -6.6  24.6